Easiest reactions found, calculated (gas phase, no zero-point energy; relative to separate molecules; products apart, ions in contact; from a machine-learned potential)

{
  "reactant": "C1=CCPC1.N=C=NCCF",
  "reactions_kcal_mol": [
    {
      "product": "C1=CCP=C1.N/C=N/CCF",
      "barrier": 41.6,
      "reaction_energy": -6.8,
      "error": 0.8
    },
    {
      "product": "N=CN(CCF)P1CC=CC1",
      "barrier": 48.5,
      "reaction_energy": -30.8,
      "error": 0.8,
      "type": "addition"
    },
    {
      "product": "FCCN=C=NC1CCPC1",
      "barrier": 55.6,
      "reaction_energy": -16.6,
      "error": 0.8,
      "type": "addition"
    },
    {
      "product": "N#CN[C@@H]1CPC[C@@H]1CCF",
      "barrier": 82.0,
      "reaction_energy": -26.0,
      "error": 0.8
    }
  ]
}

---

{
  "reactant": "C/N=C(/C)C=S.OC1=NC1=S",
  "reactions_kcal_mol": [
    {
      "product": "C/N=C(/C)C#[S+].OC1N=C1[S-]",
      "barrier": 41.6,
      "reaction_energy": 32.7,
      "error": 2.2,
      "type": "hydrogen transfer between molecules"
    }
  ]
}

---

{
  "reactant": "C/C(S)=C1\\SCC1N",
  "reactions_kcal_mol": [
    {
      "product": "CC(=S)[C@@H]1SC[C@@H]1N",
      "barrier": 54.4,
      "reaction_energy": 1.3,
      "error": 0.6,
      "type": "[1,3] hydrogen shift"
    },
    {
      "product": "C/C(S)=C1\\S[CH-]C1[NH3+]",
      "barrier": 69.0,
      "reaction_energy": 65.5,
      "error": 0.6,
      "type": "[1,3] hydrogen shift"
    },
    {
      "product": "C=C(S)C1=CCS1.N",
      "barrier": 74.4,
      "reaction_energy": 20.2,
      "error": 0.6,
      "type": "loss of ammonia"
    },
    {
      "product": "C=C=C1SCC1N.S",
      "barrier": 81.3,
      "reaction_energy": 37.7,
      "error": 0.6,
      "type": "loss of hydrogen sulfide"
    },
    {
      "product": "CS/C(C=N)=C(\\C)S",
      "barrier": 92.4,
      "reaction_energy": -0.4,
      "error": 0.7
    }
  ]
}

---

{
  "reactant": "C#CC/C=N/C=C/CO",
  "reactions_kcal_mol": [
    {
      "product": "C#CC[C@@H]1N=C[C@H]1CO",
      "barrier": 40.5,
      "reaction_energy": 6.3,
      "error": 0.6,
      "type": "ring closure (ring of 4)"
    },
    {
      "product": "C=C1CC1N=C=CCO",
      "barrier": 62.7,
      "reaction_energy": 14.0,
      "error": 0.6
    },
    {
      "product": "C#C/C=C\\N/C=C/CO",
      "barrier": 65.3,
      "reaction_energy": -5.3,
      "error": 0.6,
      "type": "[1,3] hydrogen shift"
    }
  ]
}